Calculated relative energies of isomers, kcal/mol (gas phase, no zero-point energy; best shapes found; machine-learned potential)

CNB1CC=CC1(Cl)Br < CC(Br)/C=C(/Cl)B1CN1 < C/C=C\C(Cl)(Br)B1CN1 < C/C=C\C(Cl)(Br)[BH-]1C=[NH+]1
0.0, 40.8 ± 0.6, 49.2 ± 0.6, 63.5 ± 0.6

CC(=O)C(F)=S < C=C(O)C(F)=S < CC1(F)SC1=O < CC1(F)OC1=S < C=C([O-])C(F)=[SH+] < C[C@]12O[C@@]1(F)S2
0.0, 1.3 ± 0.4, 4.3 ± 0.4, 16.1 ± 0.4, 52.0 ± 2.0, 58.7 ± 0.4

C1=CN(c2cccs2)C=CN1 < C1=NCC=[N+](c2cccs2)[CH-]1 < C1=CS[C@]2(C1)[C@H]1C=NC=CN12 < C=C=CC(=S)N1C=CNC=C1
0.0, 14.8 ± 0.8, 24.1 ± 0.8, 28.6 ± 0.8

CC(=O)OC(Cl)(C=S)CBr < CC(=O)OC(S)/C(Cl)=C\Br < C=C(Cl)C(S)OC(=O)CBr < C=C1O[C@H](S)[C@@](Cl)(CBr)O1 < C=C(OC=S)OC(Cl)CBr < C=C(O)OC(Cl)(C=S)CBr
0.0, 2.1 ± 0.7, 3.4 ± 0.7, 10.8 ± 0.7, 27.1 ± 0.7, 27.7 ± 0.7